Calculated reactions, lowest barriers found (electronic energies, gas phase; reactants and products apart; closed-shell steps only; machine-learned potential)

reaction, barrier, reaction energy (kJ/mol)
C[C@@H](F)[C@@H](C=N)CO -> C=O.CC(F)/C=C/N | 146 ± 2 | 90 ± 2
C[C@@H](F)[C@@H](C=N)CO -> C/C=C(\C=N)CO.F | 256 ± 2 | 55 ± 2
C[C@@H](F)[C@@H](C=N)CO -> CC(F)/C(=C\N)CO | 291 ± 2 | 11 ± 2
C[C@@H](F)[C@@H](C=N)CO -> C/C(F)=C/CO.C=N | 349 ± 9 | 121 ± 2
C[C@@H](F)[C@@H](C=N)CO -> CC(F)CCO.[C-]#[NH+] | 370 ± 2 | 102 ± 2
C[C@@H](F)[C@@H](C=N)CO -> C=O.CC(F)CC=N | 406 ± 2 | 85 ± 2
COC(O)(Cl)COC(F)(F)F -> COC(=O)COC(F)(F)F.Cl | 90 ± 3 | -12 ± 3
COC(O)(Cl)COC(F)(F)F -> CO.O=C(Cl)COC(F)(F)F | 184 ± 3 | 47 ± 3
COC(O)(Cl)COC(F)(F)F -> COC(Cl)(CO)OC(F)(F)F | 309 ± 3 | 35 ± 3
COC(O)(Cl)COC(F)(F)F -> CO/C(Cl)=C/OC(F)(F)F.O | 321 ± 3 | 112 ± 3
CCC[C@@H](C)[C@](C)(Cl)OCO -> C=O.CCC[C@@H](C)[C@@](C)(O)Cl | 203 ± 3 | 62 ± 3
COC(O)(CC1CC1)P(C)C -> CO.CP(C)C(=O)CC1CC1 | 189 ± 3 | 43 ± 3
COC(O)(CC1CC1)P(C)C -> C/C=C/CC(O)(OC)P(C)C | 294 ± 9 | -36 ± 3
COC(O)(CC1CC1)P(C)C -> C=C(C)CC(O)(OC)P(C)C | 316 ± 3 | -26 ± 3
COC(O)(CC1CC1)P(C)C -> CC1CC1.COC(=O)P(C)C | 333 ± 3 | -17 ± 3
COC(O)(CC1CC1)P(C)C -> CP(C)C(O)(O)CC1(C)CC1 | 481 ± 3 | -56 ± 3
C=CCC(O)(OC)c1ccc(F)cc1 -> C=C1C[C@@](O)(OC)C2=CCC(F)=C[C@H]12 | 371 ± 4 | 77 ± 4
C=CP1CC1C.SSCC1CC1 -> C[C@@H]1CP1[C@H](C)SSCC1CC1 | 130 ± 9 | -105 ± 4
C=CP1CC1C.SSCC1CC1 -> CC1CP1CCSSCC1CC1 | 152 ± 4 | -100 ± 4
BrC1CCO1 -> Br.C1=COC1 | 178 ± 1 | 116 ± 2
BrC1CCO1 -> C=C.O=CBr | 244 ± 1 | 17 ± 2
BrC1CCO1 -> O=CCCBr | 257 ± 1 | -76 ± 1
BrC1CCO1 -> BrC1COC1 | 306 ± 2 | 18 ± 1
BrC1CCO1 -> OC/C=C/Br | 381 ± 1 | -21 ± 1
C[S+](O[B-](F)(F)F)C1=CC(=O)C=CC1=O -> C[S+](OB(F)F)C1=C([O-])C=CC(=O)C1F | 161 ± 4 | 131 ± 4
COC(O)(CN)CS(C)(=O)=O -> C=S(C)(=O)O.COC(=O)CN | 181 ± 3 | 186 ± 3
COC(O)(CN)CS(C)(=O)=O -> CO.CS(=O)(=O)CC(=O)CN | 189 ± 3 | 51 ± 3
COC(O)(CN)CS(C)(=O)=O -> COC1(O)CNS(C)(=O)(O)C1 | 230 ± 3 | 212 ± 3
COC(O)(CN)CS(C)(=O)=O -> CO/C(=C/S(C)(=O)=O)CN.O | 256 ± 3 | 85 ± 3
COC(O)(CN)CS(C)(=O)=O -> COC(O)(C=S(C)(=O)O)CN | 273 ± 3 | 200 ± 3
COC(O)(CN)CS(C)(=O)=O -> C=S(=O)(O)CC(O)(CN)OC | 275 ± 3 | 197 ± 3
BCN1O[C@@H](C)[C@H]1F -> BC/N=C\F.CC=O | 150 ± 9 | -125 ± 2
BCN1O[C@@H](C)[C@H]1F -> BC/N=C/F.CC=O | 176 ± 9 | -118 ± 2
BCN1O[C@@H](C)[C@H]1F -> B/C=N\[C@H](F)[C@H](C)O | 183 ± 2 | -153 ± 2
CN1C[C@@H](C(F)=S)[C@@]1(C)O -> CC(=O)N(C)C/C=C(/F)S | 108 ± 3 | -66 ± 3
CN1C[C@@H](C(F)=S)[C@@]1(C)O -> CN1CC(=C=S)C1(C)O.F | 272 ± 3 | 99 ± 3
COC(C)(O)SC -> COC(C)=O.CS | 145 ± 2 | -21 ± 2
COC(C)(O)SC -> CO.CSC(C)=O | 170 ± 2 | 3 ± 2
COC(C)(O)SC -> C=C(OC)SC.O | 261 ± 2 | 74 ± 2
COC(C)(O)SC -> CC(O)=S.COC | 318 ± 2 | 58 ± 2
COC(C)(O)SC -> C.COC(=O)SC | 352 ± 2 | -38 ± 2